Reactions found by calculation (gas phase, no zero-point energy; relative to separate molecules; products apart, ions in contact; closed-shell steps only)

C[CH:3]([O:2]C(CBr)=[CH2:1])[CH3:4]>>BrCC([CH3:1])=[O:2].C[CH:3]=[CH2:4]
broken O2–C3, C4–H5; formed C1–H5
barrier 45.5 ± 0.6 kcal/mol, energy change +9.0 ± 0.6 kcal/mol

CC(C)O[C:2](=[CH2:1])[CH2:3][Br:4]>>CC(C)O[C:2]1([Br:4])[CH2:1][CH2:3]1
broken C3–Br4; formed C1–C3, C2–Br4
barrier 61.5 ± 0.6 kcal/mol, energy change +12.0 ± 0.6 kcal/mol

C[CH:3](C)[O:2]C(CBr)=[CH2:1]>>C[CH:3](C)[CH2:1]C(CBr)=[O:2]
broken O2–C3; formed C1–C3
barrier 71.5 ± 0.6 kcal/mol, energy change -15.7 ± 0.6 kcal/mol

C=C(OC(C)[CH3:3])[CH2:1][Br:2]>>C=C1OC(C)[CH2:3][CH2:1]1.[BrH:2]
broken C1–Br2, C3–H4; formed C1–C3, Br2–H4
barrier 75.8 ± 0.6 kcal/mol, energy change +1.8 ± 0.6 kcal/mol

C=[C:1]([CH2:2]Br)[O:3]C(C)C>>C=[C:1]=[CH:2]Br.CC(C)[OH:3]
broken C1–O3, C2–H4; formed O3–H4
barrier 80.8 ± 0.6 kcal/mol, energy change +36.0 ± 0.6 kcal/mol

C[CH:2](OC(CBr)=[CH2:1])[CH3:3]>>C[CH-:2]/[O+]=C(/CBr)[CH2:1][CH3:3]
broken C2–C3; formed C1–C3
barrier 85.4 ± 0.6 kcal/mol, energy change +46.0 ± 0.6 kcal/mol

C=C[C@@:1]1([Cl:2])COC[C@H:3]1C>>C=C[C:1]1=[C:3](C)COC1.[ClH:2]
broken C1–Cl2, C3–H4; formed Cl2–H4
barrier 50.4 ± 0.6 kcal/mol, energy change +11.0 ± 0.7 kcal/mol

Cl[C@:2]1(C=[CH2:1])COC[C@H:3]1[CH3:4]>>Cl/[C:2](=C/[CH3:1])COC[CH:3]=[CH2:4]
broken C2–C3, C4–H5; formed C1–H5
barrier 55.7 ± 0.6 kcal/mol, energy change +19.5 ± 0.6 kcal/mol

C[C@@H:3]1COC[C@]1(Cl)[CH:2]=[CH2:1]>>C[C@@:3]12COC[C@]1(Cl)[C@H:2]2[CH3:1]
broken C3–H4; formed C1–H4, C2–C3
barrier 84.5 ± 0.6 kcal/mol, energy change +2.1 ± 0.6 kcal/mol

C=C[C@@]1(Cl)C[O:1][CH2:2][C@H:3]1C>>C=CC(Cl)(C[OH:1])[C:3](C)=[CH2:2]
broken O1–C2, C3–H4; formed O1–H4
barrier 84.7 ± 0.6 kcal/mol, energy change +7.8 ± 0.6 kcal/mol

Cl[C@]1([CH:2]=[CH2:1])COC[C@H]1[CH3:3]>>Cl[C@]12COC[C@H]1[CH2:3][CH2:1][CH2:2]2
broken C3–H4; formed C1–C3, C2–H4
barrier 100.5 ± 0.6 kcal/mol, energy change -19.5 ± 0.6 kcal/mol

C=C(C)C(=C)[CH:1](C)[CH2:2][F:3]>>C=C(C)C(=C)[C:1](C)=[CH2:2].[FH:3]
broken C1–H4, C2–F3; formed F3–H4
barrier 66.1 ± 0.6 kcal/mol, energy change +10.3 ± 0.6 kcal/mol

COC(=[CH2:1])[S:2][C:3](C)(N)[OH:4]>>COC([CH3:1])=[S:2].C[C:3](N)=[O:4]
broken S2–C3, O4–H5; formed C1–H5
barrier 18.7 ± 0.6 kcal/mol, energy change -18.8 ± 0.6 kcal/mol

COC(=[CH2:1])[S:2][C:3](C)(O)[NH2:4]>>COC([CH3:1])=[S:2].C[C:3](O)=[NH:4]
broken S2–C3, N4–H5; formed C1–H5
barrier 25.6 ± 0.6 kcal/mol, energy change -8.2 ± 0.6 kcal/mol

C=C(OC)S[C:1](C)([NH2:2])[OH:3]>>C=C(OC)S[C:1](C)=[O:3].[NH3:2]
broken C1–N2, O3–H4; formed N2–H4
barrier 40.3 ± 0.6 kcal/mol, energy change +3.4 ± 0.6 kcal/mol

C=C(OC)S[C:1](C)([NH2:2])[OH:3]>>C=C(OC)S[C:1](C)=[NH:2].[OH2:3]
broken C1–O3, N2–H4; formed O3–H4
barrier 57.2 ± 0.6 kcal/mol, energy change +9.9 ± 0.6 kcal/mol

CC(N)(O)SC(=[CH2:1])[O:2][CH3:3]>>CC(N)(O)SC([CH2:1][CH3:3])=[O:2]
broken O2–C3; formed C1–C3
barrier 67.8 ± 0.6 kcal/mol, energy change -30.8 ± 0.6 kcal/mol

C=C(O)N=C=[NH:1].O/C(C=[NH:2])=C/F>>C=C(O)N=C=[N-:1].O/C(C=[NH2+:2])=C/F
broken N1–H3; formed H3–N2
barrier 1.3 ± 0.8 kcal/mol, energy change -6.8 ± 0.9 kcal/mol

N=[C:2]=NC(O)=[CH2:1].O/C(=C/F)[CH:4]=[NH:3]>>N=[C:2]1N=C(O)[CH2:1][CH:4](/C(O)=C\F)[NH:3]1
formed C1–C4, C2–N3
barrier 12.4 ± 0.9 kcal/mol, energy change -55.3 ± 0.8 kcal/mol

N=C/[C:3](O)=[CH:4]\F.N=C=NC(=[CH2:1])[OH:2]>>N=C=NC([CH2:1][C:3](O)(C=N)[CH2:4]F)=[O:2]
broken O2–H5; formed C1–C3, H5–C4
barrier 20.8 ± 0.8 kcal/mol, energy change -43.2 ± 0.8 kcal/mol

N=[C:2]=NC(O)=[CH2:1].O/C(C=[NH:3])=[CH:4]/F>>N=[C:2]1/N=C(\O)[CH2:1][NH:3]/C=C(/O)[CH:4]1F
formed C1–N3, C2–C4
barrier 32.5 ± 0.8 kcal/mol, energy change -23.8 ± 0.8 kcal/mol

C=C(N=C=N)[OH:1].N=C/[C:2](O)=[CH:3]\F>>C=C(N=C=N)[O:1][C:2](O)(C=N)[CH2:3]F
broken O1–H4; formed O1–C2, H4–C3
barrier 37.5 ± 0.8 kcal/mol, energy change -18.9 ± 0.8 kcal/mol

C=C[C:1](OC)([OH:2])[O:3]N>>C=C[C:1](OC)=[O:2].N[OH:3]
broken C1–O3, O2–H4; formed O3–H4
barrier 38.3 ± 0.6 kcal/mol, energy change -1.5 ± 0.6 kcal/mol

C=C[C:1](ON)([OH:2])[O:3]C>>C=C[C:1](ON)=[O:2].C[OH:3]
broken C1–O3, O2–H4; formed O3–H4
barrier 46.0 ± 0.6 kcal/mol, energy change +1.6 ± 0.6 kcal/mol

NO[C:2](O)(C=[CH2:1])[O:3][CH3:4]>>NO/[C:2](O)=C/[CH3:1].[O:3]=[CH2:4]
broken C2–O3, C4–H5; formed C1–H5
barrier 48.5 ± 0.6 kcal/mol, energy change +21.5 ± 0.6 kcal/mol

NO[C:2](O)(C=[CH2:1])[O:3][CH3:4]>>NO/[C:2](O)=C\[CH3:1].[O:3]=[CH2:4]
broken C2–O3, C4–H5; formed C1–H5
barrier 56.5 ± 0.6 kcal/mol, energy change +19.0 ± 0.6 kcal/mol

COC(O)(O[NH2:3])[CH:2]=[CH2:1]>>COC1(O)O[NH:3][CH2:1][CH2:2]1
broken N3–H4; formed C1–N3, C2–H4
barrier 63.4 ± 0.6 kcal/mol, energy change -14.6 ± 0.6 kcal/mol

COC(ON)([CH:2]=[CH2:1])[OH:3]>>CO[C@@]1(ON)[C@@H:2]([CH3:1])[O:3]1
broken O3–H4; formed C1–H4, C2–O3
barrier 69.5 ± 0.6 kcal/mol, energy change +14.2 ± 0.6 kcal/mol

C[C:1]1([OH:2])C/[C:3]1=[N:4]/N>>C[C:1](C[C:3][NH:4]N)=[O:2]
broken C1–C3, O2–H5; formed N4–H5
barrier 45.1 ± 2.1 kcal/mol, energy change +0.6 ± 0.5 kcal/mol

C[C:1]1([OH:2])C/C1=N/[NH2:3]>>C[C:1]1=C(N=[NH:3])C1.[OH2:2]
broken C1–O2, N3–H4; formed O2–H4
barrier 57.7 ± 0.5 kcal/mol, energy change +33.6 ± 0.5 kcal/mol

C[C:1]1(O)C/[C:2]1=N/[NH2:3]>>C[CH:1](O)C[C:2]#[N+][NH-:3]
broken C1–C2, N3–H4; formed C1–H4
barrier 61.3 ± 0.5 kcal/mol, energy change -1.8 ± 0.5 kcal/mol

N/N=C1/C[C:2]1([CH3:1])[OH:3]>>N/N=C1/C[C:2]1=[O:3].[CH4:1]
broken C1–C2, O3–H4; formed C1–H4
barrier 97.5 ± 0.5 kcal/mol, energy change +21.7 ± 0.5 kcal/mol

CO[C:1](C1=CC1)([CH3:2])[Br:3]>>CO[C:1](C1=CC1)=[CH2:2].[BrH:3]
broken C1–Br3, C2–H4; formed Br3–H4
barrier 32.2 ± 0.6 kcal/mol, energy change +20.3 ± 0.6 kcal/mol

CO[C:1](C)(C1=C[CH2:3]1)[Br:2]>>CO[C:1](C)=C1C=[CH:3]1.[BrH:2]
broken C1–Br2, C3–H4; formed Br2–H4
barrier 38.4 ± 0.6 kcal/mol, energy change +29.6 ± 0.6 kcal/mol

C[C:3](Br)(C1=[CH:4]C1)[O:2][CH3:1]>>C[C:3](Br)=C1C[CH2:4]1.[CH2:1]=[O:2]
broken C1–H5, O2–C3; formed C4–H5
barrier 49.0 ± 0.6 kcal/mol, energy change -1.8 ± 0.6 kcal/mol

C[O:1][C:2](Br)(C1=CC1)[CH3:3]>>Br[C:2](C1=CC1)=[CH2:3].C[OH:1]
broken O1–C2, C3–H4; formed O1–H4
barrier 74.8 ± 0.6 kcal/mol, energy change +19.5 ± 0.6 kcal/mol